Computed reactions, easiest found (gas phase, no zero-point energy; reactants and products apart; from a machine-learned potential)

Start: CC(F)N(N)O.N[C@@H]1[SiH2][C@H]1Cl
  C[C@@H](F)N(N)O[SiH2][C@@H](N)CCl   barrier 11.4 ± 0.8 kcal/mol; ΔE = -62.5 ± 0.8 kcal/mol

* * *

Start: C[C@@]1(N)O[C@@H]2SCCN21
  C/C(N)=N/CCSC=O   barrier 24.3 ± 0.6 kcal/mol; ΔE = -12.3 ± 0.7 kcal/mol
  C1=NCCS1.CC(N)=O   barrier 32.9 ± 0.6 kcal/mol; ΔE = -14.4 ± 0.7 kcal/mol  (retro-[2+2] cycloaddition)

* * *

Start: C[N+](=O)/C=C(/[O-])O
  O=C=O.[CH]N(C)O   barrier 28.2 ± 0.5 kcal/mol; ΔE = 29.2 ± 0.5 kcal/mol  (loss of carbon dioxide)
  [CH]N(C)OC(=O)O   barrier 56.0 ± 0.5 kcal/mol; ΔE = 42.3 ± 0.5 kcal/mol  ([1,3] shift of a group)
  C=[N+](O)/C=C(/[O-])O   barrier 64.9 ± 0.5 kcal/mol; ΔE = 27.1 ± 0.6 kcal/mol  ([1,3] hydrogen shift)
  C=[N+]([O-])C=C=O.O   barrier 69.8 ± 0.6 kcal/mol; ΔE = 52.3 ± 0.5 kcal/mol  (loss of water)

* * *

Start: C=C[C@@H](S)N[C@H](N)/C=C/C
  C=C[C@@H]([S-])[NH2+][C@H](N)/C=C/C   barrier 29.3 ± 0.7 kcal/mol; ΔE = 15.8 ± 0.7 kcal/mol  ([1,3] hydrogen shift)
  C=C/C=N/C(N)/C=C/C.S   barrier 34.3 ± 0.7 kcal/mol; ΔE = 9.9 ± 0.7 kcal/mol  (loss of hydrogen sulfide)
  C[C@@H]1[C@H](C)C=C(N)N[C@@H]1S   barrier 46.0 ± 0.7 kcal/mol; ΔE = -31.6 ± 0.7 kcal/mol
  C=CC(S)/N=C\C=C\C.N   barrier 52.5 ± 0.7 kcal/mol; ΔE = 10.0 ± 0.7 kcal/mol  (loss of ammonia)
  C/C=C/[C@H]1N[C@@H](C)[C@@H](S)N1   barrier 57.1 ± 0.7 kcal/mol; ΔE = -13.3 ± 0.7 kcal/mol
  C/C=C/C=N.C=CC(N)S   barrier 57.5 ± 0.7 kcal/mol; ΔE = 12.2 ± 0.7 kcal/mol
  C/C=C/[C@H]1NCC[C@@H](S)N1   barrier 60.0 ± 0.7 kcal/mol; ΔE = -16.8 ± 0.7 kcal/mol
  C=C[C@@H]1N[C@H](N)[C@H](CC)S1   barrier 65.5 ± 0.7 kcal/mol; ΔE = -19.8 ± 0.7 kcal/mol

* * *

Start: S=C=C=NSC1C=CC12C=C2
  N#CC=S.S=C1C=CC12C=C2   barrier 24.5 ± 2.1 kcal/mol; ΔE = -17.1 ± 2.2 kcal/mol
  S=C=C=NS/C=C\C=C1C=C1   barrier 34.2 ± 2.1 kcal/mol; ΔE = -6.3 ± 2.1 kcal/mol  (ring opening)

* * *

Start: C/N=C/N(C)P.FC1=C(S)CO1
  CN[C@@H](N(C)P)[C@]1(F)OC=C1S   barrier 44.7 ± 0.8 kcal/mol; ΔE = -10.6 ± 0.8 kcal/mol  (addition)
  C/N=C/N(P)C/C(F)=C(/S)CO   barrier 85.7 ± 0.9 kcal/mol; ΔE = -36.1 ± 0.8 kcal/mol